Calculated reactions, lowest barriers found (gas phase, no zero-point energy; products apart; ±0.5 kcal/mol)

reactant: N[C@H]1CCCC[C@H]1Cl
product: Cl.NC1C=CCCC1
barrier: 54 kcal/mol
reaction energy: +21 kcal/mol

reactant: N[C@H]1CCCC[C@H]1Cl
product: N=CCCCCCCl
barrier: 102 kcal/mol
reaction energy: +20 kcal/mol

reactant: N[C@H]1CCCC[C@H]1Cl
product: CCCCC(Cl)C=N
barrier: 108 kcal/mol
reaction energy: +19 kcal/mol

reactant: COC[C@]1(C)C=C[C@]1(O)OC
product: COC/C(C)=C/C=C(/O)OC
barrier: 39 kcal/mol
reaction energy: -11 kcal/mol

reactant: COC[C@]1(C)C=C[C@]1(O)OC
product: COC/C(C)=C\C=C(/O)OC
barrier: 40 kcal/mol
reaction energy: -14 kcal/mol

reactant: COC[C@]1(C)C=C[C@]1(O)OC
product: CO.COCC1(C)C=CC1=O
barrier: 43 kcal/mol
reaction energy: +7 kcal/mol

reactant: COC[C@]1(C)C=C[C@]1(O)OC
product: C=O.COCC1(C)CC=C1O
barrier: 54 kcal/mol
reaction energy: +13 kcal/mol

reactant: COC[C@]1(C)C=C[C@]1(O)OC
product: COC[C@]1(C)C[C@H]2O[C@]21OC
barrier: 75 kcal/mol
reaction energy: +11 kcal/mol

reactant: NCCS(N)(=O)=O
product: N=S(=O)(O)CCN
barrier: 48 kcal/mol
reaction energy: +25 kcal/mol

reactant: NCCS(N)(=O)=O
product: NS(=O)([O-])=CC[NH3+]
barrier: 54 kcal/mol
reaction energy: +39 kcal/mol

reactant: NCCS(N)(=O)=O
product: NS1(=O)(O)CCN1
barrier: 63 kcal/mol
reaction energy: +54 kcal/mol

reactant: NCCS(N)(=O)=O
product: C=N.C=S(N)(=O)O
barrier: 63 kcal/mol
reaction energy: +70 kcal/mol

reactant: NCCS(N)(=O)=O
product: N.NCC=S(=O)=O
barrier: 65 kcal/mol
reaction energy: +42 kcal/mol

reactant: NCCS(N)(=O)=O
product: NCC=S(N)(=O)O
barrier: 69 kcal/mol
reaction energy: +48 kcal/mol

reactant: C[C@H](Cl)O[C@@](C)(N)F
product: CC(=N)OC(C)Cl.F
barrier: 37 kcal/mol
reaction energy: +11 kcal/mol

reactant: C[C@H](Cl)O[C@@](C)(N)F
product: C=C(N)OC(C)Cl.F
barrier: 38 kcal/mol
reaction energy: +23 kcal/mol

reactant: C[C@H](Cl)O[C@@](C)(N)F
product: C=COC(C)(N)F.Cl
barrier: 39 kcal/mol
reaction energy: +22 kcal/mol

reactant: C[C@H](Cl)O[C@@](C)(N)F
product: C.CC(Cl)OC(=N)F
barrier: 106 kcal/mol
reaction energy: +16 kcal/mol

reactant: C=CCC(C)(C)C(C)=O
product: C=CCOC(C)=C(C)C
barrier: 52 kcal/mol
reaction energy: +23 kcal/mol

reactant: C=CCC(C)(C)C(C)=O
product: C=C(C)C(C)=O.C=CC
barrier: 55 kcal/mol
reaction energy: +20 kcal/mol

reactant: C=CCC(C)(C)C(C)=O
product: C=C1OCCCC1(C)C
barrier: 62 kcal/mol
reaction energy: +1 kcal/mol

reactant: C=CCC(C)(C)C(C)=O
product: C=CCC(C)(C)C(=C)O
barrier: 72 kcal/mol
reaction energy: +11 kcal/mol

reactant: C=CCC(C)(C)C(C)=O
product: C=C=C.CC(C)=C(C)O
barrier: 72 kcal/mol
reaction energy: +46 kcal/mol

reactant: C=CCC(C)(C)C(C)=O
product: CC1(C)C[C@H]2CO[C@]21C
barrier: 76 kcal/mol
reaction energy: +23 kcal/mol

reactant: C=CCC(C)(C)C(C)=O
product: CC1OCC=CC1(C)C
barrier: 76 kcal/mol
reaction energy: +1 kcal/mol

reactant: C=CCC(C)(C)C(C)=O
product: CC1(O)C=CCC1(C)C
barrier: 77 kcal/mol
reaction energy: -5 kcal/mol

reactant: C=CCC(C)(C)C(C)=O
product: CC1CC(=O)C(C)(C)C1
barrier: 80 kcal/mol
reaction energy: -20 kcal/mol

reactant: C=CCC(C)(C)C(C)=O
product: C=CCC(=C)C.CC=O
barrier: 86 kcal/mol
reaction energy: +28 kcal/mol

reactant: C[C@H](O)[C@H]1O[C@H]2CCN21
product: CC(O)/C=N\CCC=O
barrier: 29 kcal/mol
reaction energy: -27 kcal/mol